Loss of carbon monoxide: 6 computed examples (electronic energies, gas phase; products apart; closed-shell steps only)

barrier, reaction energy in kcal/mol
- C=c1nnc(=C=O)o1 → C=C=NN=C=O.[C-]#[O+]: 36 ± 1, -6 ± 1
- N=C=NC=O → N#CN.[C-]#[O+]: 44 ± 1, -2 ± 1
- O=CC1=N[SiH]1O → O[SiH]1[C]N1.[C-]#[O+]: 53 ± 1, +30 ± 1
- N=C=NC=O → N=C=N.[C-]#[O+]: 60 ± 1, +1 ± 1
- C=C(/C=C/C)OC=O → C=C(O)/C=C/C.[C-]#[O+]: 61 ± 1, +5 ± 1
- O=C(Br)[C@@H]1C[C@@H]1Cl → Cl[C@H]1C[C@H]1Br.[C-]#[O+]: 87 ± 2, +14 ± 1